Calculated reaction path (gas phase, no zero-point energy; from a machine-learned potential, ±3 kJ/mol)

CP(C)C=C=O.[CH2-]C#N → C=C=N.CP(C)C#C[O-] (hydrogen transfer between molecules)

Reactant (Å):
C -0.12 -0.61 -0.86
C 0.61 -1.20 -1.75
O 1.27 -1.75 -2.56
P 0.06 -0.94 0.91
C 1.56 -2.01 0.91
C 0.83 0.63 1.47
H -0.93 0.13 -1.18
H 1.88 -2.17 1.94
H 2.38 -1.56 0.35
H 1.32 -2.98 0.47
H 1.72 0.86 0.89
H 1.08 0.55 2.53
H 0.10 1.44 1.34
C -2.28 1.55 -1.46
C -2.00 2.31 -0.32
N -1.69 2.89 0.66
H -3.26 1.07 -1.45
H -2.04 2.04 -2.40

Transition state (Å), 38 kJ/mol above it:
C -0.02 -0.45 -0.17
C 0.48 -1.17 -1.11
O 0.89 -1.80 -2.03
P 0.22 -0.72 1.57
C 1.76 -1.74 1.60
C 1.00 0.89 2.06
H -0.93 0.54 -0.52
H 2.11 -1.86 2.63
H 2.54 -1.29 0.99
H 1.53 -2.73 1.20
H 1.87 1.11 1.44
H 1.29 0.85 3.11
H 0.26 1.68 1.94
C -2.72 1.39 -3.17
C -2.21 1.42 -1.93
N -1.77 1.47 -0.81
H -3.61 0.81 -3.37
H -2.20 1.87 -3.98

Product (Å), at +18 kJ/mol:
C -0.60 -1.32 -0.21
C -1.13 -2.01 -1.14
O -1.59 -2.57 -2.09
P -0.45 -1.45 1.52
C 1.39 -1.37 1.76
C -0.79 0.29 2.07
H 0.25 0.17 -0.89
H 1.63 -1.27 2.82
H 1.81 -0.53 1.20
H 1.83 -2.29 1.38
H -0.18 1.01 1.51
H -0.59 0.39 3.14
H -1.84 0.51 1.89
C -0.00 2.45 -3.14
C 0.36 1.70 -2.11
N 0.75 1.07 -1.15
H -0.76 3.21 -3.01
H 0.41 2.27 -4.11

Bond lengths, start to saddle to product (Å; atoms in order): C1–H7 1.14, 1.39, 1.84; H7–N16 3.40, 1.28, 1.07


C[C@@H](CS)[C@H]1NCO1 → C=O.CC(C=N)CS (retro-[2+2] cycloaddition)

Reactant (Å):
C 0.85 -1.57 0.97
C 0.40 -0.11 0.92
C 1.37 0.77 0.13
S 1.39 0.40 -1.66
C -1.04 -0.07 0.45
N -1.62 1.19 -0.05
C -2.01 0.40 -1.24
O -1.26 -0.75 -0.80
H 1.85 -1.64 1.39
H 0.86 -2.00 -0.02
H 0.17 -2.15 1.59
H 0.40 0.29 1.94
H 1.12 1.82 0.26
H 2.37 0.62 0.52
H 2.45 1.16 -1.93
H -1.68 -0.50 1.22
H -0.88 1.83 -0.32
H -3.08 0.19 -1.26
H -1.66 0.79 -2.19

Transition state (Å), 154 kJ/mol above it:
C 0.86 -1.49 0.85
C 0.44 -0.02 0.99
C 1.46 0.96 0.42
S 1.82 0.64 -1.34
C -0.93 0.11 0.42
N -1.31 0.97 -0.49
C -2.26 0.05 -1.26
O -1.56 -1.10 -1.28
H 1.86 -1.62 1.27
H 0.85 -1.79 -0.19
H 0.17 -2.13 1.39
H 0.35 0.20 2.06
H 1.11 1.98 0.54
H 2.39 0.85 0.99
H 2.74 1.60 -1.45
H -1.72 -0.45 0.92
H -0.57 1.36 -1.05
H -3.18 0.04 -0.65
H -2.50 0.50 -2.23

Product (Å), at -5 kJ/mol:
C 1.42 -1.37 0.62
C 0.69 -0.05 0.90
C 1.53 1.18 0.62
S 2.06 1.27 -1.13
C -0.66 -0.07 0.22
N -1.16 0.80 -0.56
C -3.41 -0.52 -1.32
O -3.38 -1.49 -0.60
H 2.36 -1.40 1.17
H 1.64 -1.47 -0.44
H 0.81 -2.21 0.93
H 0.47 -0.03 1.98
H 0.97 2.08 0.87
H 2.43 1.15 1.24
H 2.90 2.29 -0.96
H -1.27 -0.95 0.43
H -0.52 1.58 -0.72
H -3.92 0.40 -1.03
H -2.93 -0.52 -2.31

Changing bonds at start, saddle and product (Å; atoms numbered as listed): C5–O8 1.44, 2.18, 3.18; N6–C7 1.47, 1.53, 2.71